Easiest reactions found, calculated (electronic energies, gas phase; reactants and products apart; machine-learned potential)

Start: O=C1CC2OCN=C12

| product | barrier (kJ/mol) | reaction energy (kJ/mol) |
|---|---|---|
| C=COCN=C=C=O | 202 ± 2 | 128 ± 2 |
| [C-]#[N+]COC1CC1=O | 242 ± 2 | 125 ± 2 |
| CC1OC=NC1=C=O | 246 ± 9 | -89 ± 2 |
| OC1=C2N=COC2C1 | 295 ± 2 | 21 ± 2 |
| OC1=CC2OCN=C12 | 352 ± 2 | 60 ± 2 |

* * *

Start: C=NCC.[CH2-][S+](C)C

| product | barrier (kJ/mol) | reaction energy (kJ/mol) |
|---|---|---|
| [CH2-][S+](C)CCNCC | 63 ± 2 | -87 ± 2 |
| [CH2-][S+](C)CN(C)CC | 223 ± 3 | -50 ± 2 |

* * *

Start: CC(P)(OCN)C(=O)S

| product | barrier (kJ/mol) | reaction energy (kJ/mol) |
|---|---|---|
| CC(O)(P)C(=O)SCN | 149 ± 3 | -31 ± 3 |
| CC1(P)OCNC1=O.S | 150 ± 3 | -8 ± 3 |
| CC(P)(OCN)C(O)=S | 153 ± 3 | 19 ± 3 |
| C[C@]1(OCN)P[C@@]1(O)S | 218 ± 3 | 73 ± 3 |
| CC(=P)C(=O)S.NCO | 220 ± 3 | 55 ± 3 |
| CC(P)OCN.O=C=S | 298 ± 3 | -22 ± 3 |

* * *

Start: C[C@]1(O)C[Si@@H]1N

| product | barrier (kJ/mol) | reaction energy (kJ/mol) |
|---|---|---|
| CC(=O)[SiH](C)N | 166 ± 9 | -131 ± 2 |
| CC1=C[SiH]1N.O | 266 ± 2 | 33 ± 2 |
| C=C1C[SiH]1N.O | 301 ± 2 | 71 ± 2 |